Calculated reactions, lowest barriers found (electronic energies, gas phase; relative to separate molecules; products in contact; closed-shell steps only)

C=C=C1SC(C)N(O)CC1=C
- C=C=C(S)C(=C)C/[N+]([O-])=C/C: activation energy 29.7 ± 0.8 kcal/mol   ΔE = 13.1 ± 0.8 kcal/mol
- C#CC1=C(C)CN(O)C(C)S1: activation energy 47.7 ± 0.8 kcal/mol   ΔE = -3.6 ± 0.8 kcal/mol
- C=CC(=S)C(=C)CN(O)C=C: activation energy 57.3 ± 0.8 kcal/mol   ΔE = 4.8 ± 0.8 kcal/mol
- C=C(C#CC)CN(O)C(C)=S: activation energy 78.0 ± 0.8 kcal/mol   ΔE = -4.4 ± 0.8 kcal/mol
CN[C@@H]1OCCC[Si@@H]1C
- C/N=C\[SiH](C)CCCO: activation energy 56.9 ± 0.6 kcal/mol   ΔE = 11.2 ± 0.6 kcal/mol
- C=CCOC(NC)[SiH2]C: activation energy 81.7 ± 0.6 kcal/mol   ΔE = 29.6 ± 0.6 kcal/mol
Cl/C(Br)=C1\CP1.N#COP1CS1
- Cl/C(Br)=C1\CP2C[S+]2P1.N#C[O-]: activation energy 37.6 ± 2.2 kcal/mol   ΔE = -5.3 ± 0.8 kcal/mol
- N=C(OP1CS1)C(Cl)(Br)C1=CP1: activation energy 43.8 ± 0.8 kcal/mol   ΔE = -15.7 ± 0.8 kcal/mol
- ClC(Br)(/N=C/OP1CS1)C1=CP1: activation energy 49.6 ± 0.8 kcal/mol   ΔE = -10.4 ± 0.8 kcal/mol
- Cl/C(Br)=C1\CP1/N=C/OP1CS1: activation energy 56.3 ± 0.9 kcal/mol   ΔE = -32.5 ± 0.8 kcal/mol
CC1=NO[C@@H]2C[C@]12Br
- CC1=C(Br)C=CON1: activation energy 49.9 ± 0.6 kcal/mol   ΔE = 4.0 ± 0.6 kcal/mol
- C=C/C(Br)=C(/C)N=O: activation energy 56.5 ± 2.1 kcal/mol   ΔE = 13.8 ± 0.6 kcal/mol
- C=C1NO[C@@H]2C[C@]12Br: activation energy 74.2 ± 0.6 kcal/mol   ΔE = 19.7 ± 0.6 kcal/mol